Computed reactions, easiest found (gas phase, no zero-point energy; products apart; machine-learned potential)

product, barrier, reaction energy (kJ/mol)

CCCN=C=C=C(C)F
C/C(F)=C\C#N.C=CC	148 ± 3	-78 ± 3
CC/C=N\[C]/C=C(\C)F	232 ± 3	17 ± 3
C=C.C=NC=C=C(C)F	252 ± 3	118 ± 3
C=C(F)C#CNCCC	275 ± 3	18 ± 3
C/C(F)=C/C1=NCCC1	288 ± 3	-176 ± 3
CCC/C(C#N)=C(/C)F	311 ± 9	-188 ± 3